Calculated relative energies of isomers, kcal/mol (gas phase, no zero-point energy; best shapes found; from a machine-learned potential, ±0.6 kcal/mol)

C[C@H]1[C@H](C)O[SiH2]O[C@@H]1C  0.0
C/C=C(\C)C(C)O[SiH2]O  7.9
C=C[C@@H](C)[C@H](C)O[SiH2]O  9.2
CC[C@@H](C)[C@H](C)O[SiH]=O  15.0
CC(=O)[C@@H](C)[C@H](C)O[SiH3]  37.8

---

CC1(C)OCC(=O)O1  0.0
C=C(C)OCC(=O)O  14.8
C=C(C)OC(=O)CO  17.6
CC1(C)OC=C(O)O1  30.3